Calculated relative energies of isomers, kJ/mol (gas phase, electronic energies; best shapes found; ±3 kJ/mol)

isomer,energy
COC1CC(=O)N1C,0
C=C(/N=C/OC)OC,69
COC1=NC(OC)C1,94
COC1=CC(OC)N1,167

isomer,energy
C=NCC(CC)/C(C)=C\N,0
C=C(CN)C(/C=N/C)CC,4
C/C=C\C(C)(/C=N/C)CN,9
C=N[C@@H]1[C@H](CC)[C@@]1(C)CN,31